Easiest reactions found, calculated (electronic energies, gas phase; reactants and products apart; closed-shell steps only; machine-learned potential)

reaction, reaction energy, barrier (kJ/mol)
CC(C)[CH+]Br>>C[C+](C)CBr  -37 ± 2  12 ± 2
CC(C)[CH+]Br>>CC1CC[Br+]1  -36 ± 1  61 ± 2
N=C1CC(Cl)[SiH2]C1=O>>N=C1CC[SiH](Cl)C1=O  -144 ± 2  235 ± 2
N=C1CC(Cl)[SiH2]C1=O>>[NH2+]=C1CC(Cl)[SiH]=C1[O-]  85 ± 3  264 ± 3
N=C1CC(Cl)[SiH2]C1=O>>N=CCC(Cl)[SiH]=C=O  78 ± 2  297 ± 2
N=C1CC(Cl)[SiH2]C1=O>>N=C1CC(Cl)[SiH]=C1O  63 ± 2  312 ± 2
N=C1CC(Cl)[SiH2]C1=O>>Cl.N=C1CC=[SiH]C1=O  159 ± 2  323 ± 2
N=C1CC(Cl)[SiH2]C1=O>>N#CCC(Cl)[SiH2]C=O  16 ± 2  392 ± 9
N=C1CC(Cl)[SiH2]C1=O>>CC(Cl)[SiH2]C(=O)C#N  15 ± 2  420 ± 2
C[C@H]1C(C)(C)N[C@]12C[C@@H]2N>>C=CC(C)(C)N[C@H]1C[C@@H]1N  -1 ± 3  290 ± 9
C[C@H]1C(C)(C)N[C@]12C[C@@H]2N>>C[C@H]1C(C)(C)[NH2+][C@]12C[C-]2N  252 ± 3  299 ± 3
C[C@H]1C(C)(C)N[C@]12C[C@@H]2N>>C[C@H](C1=C[C@@H]1N)C(C)(C)N  50 ± 3  307 ± 3
CC[C@H](NO)[C@H](OC)[C@@H](C)O>>CCC(=N)[C@H](OC)[C@@H](C)O.O  -124 ± 3  260 ± 3
CC[C@H](NO)[C@H](OC)[C@@H](C)O>>C/C=C(\OC)C(CC)NO.O  48 ± 3  308 ± 3
CC[C@H](NO)[C@H](OC)[C@@H](C)O>>CC=O.CCC(COC)NO  62 ± 3  388 ± 3
CC[C@H](NO)[C@H](OC)[C@@H](C)O>>CCC[C@H](OC)[C@@H](C)O.N=O  119 ± 3  440 ± 3
CC[C@H](NO)[C@H](OC)[C@@H](C)O>>CC/C(=C\OC)NO.CCO  103 ± 3  472 ± 3
N[C@]12C[C@H]1CC=N2>>NC1=NCC=CC1  -74 ± 2  190 ± 2
N[C@]12C[C@H]1CC=N2>>NC1=NC=CCC1  -84 ± 2  196 ± 2
N[C@]12C[C@H]1CC=N2>>NC1=NCCC=C1  -74 ± 2  225 ± 2
N[C@]12C[C@H]1CC=N2>>N=CCC1CC1=N  112 ± 2  290 ± 2
N[C@]12C[C@H]1CC=N2>>N=C1CCCC=N1  -69 ± 2  300 ± 2
C=CC1CC1=N.CC(C)NCl>>CC(C)N(Cl)CCC1CC1=N  -82 ± 3  307 ± 3
C=C(C)N1NCC1CSC>>C=C(C)NNC/C=C/SC  -20 ± 3  284 ± 3
C=C[C@](C)(S)[C@H](C)N(C)C>>C[C@H]1S[C@]1(C)[C@H](C)N(C)C  -43 ± 3  233 ± 3
C=C[C@](C)(S)[C@H](C)N(C)C>>C=C/C(C)=C(\C)N(C)C.S  53 ± 3  263 ± 9
C=C[C@](C)(S)[C@H](C)N(C)C>>C.C=CC(=S)C(C)N(C)C  49 ± 3  331 ± 3
C[C@]1(N)OC(O)=C[Si@@H]1S>>C[C@](N)(O)[Si@@H](S)C=C=O  23 ± 3  192 ± 3
C[C@]1(N)OC(O)=C[Si@@H]1S>>C[C@]1(N)OC(=O)C[Si@@H]1S  -50 ± 3  222 ± 3
C[C@]1(N)OC(O)=C[Si@@H]1S>>CC(N)O/C(O)=C\[SiH]=S  50 ± 3  242 ± 3
C[C@H](Cl)[C@@](C)(CN)OC#CO>>C/C(Cl)=C(\C)CN.O=C=CO  -42 ± 3  135 ± 3
C[C@H](Cl)[C@@](C)(CN)OC#CO>>C=C(CN)C(C)Cl.OC#CO  85 ± 3  223 ± 4
CC1=NC(=O)C(CON)O1>>C[C@]12NOC[C@H](O1)C(=O)N2  -26 ± 3  203 ± 3
CC1=NC(=O)C(CON)O1>>CC1=NC(=O)C(O)CON1  26 ± 3  244 ± 3
CC1=NC(=O)C(CON)O1>>Cc1nc(O)c(CON)o1  30 ± 3  315 ± 3
CC1=NC(=O)C(CON)O1>>C=C1NC(=O)C(CON)O1  32 ± 3  321 ± 3
CC1=NC(=O)C(CON)O1>>C[C@]12N=C(O)[C@H](CON1)O2  27 ± 3  322 ± 3
NC1=C=NCSC1>>C=C(N)C#N.C=S  -47 ± 2  50 ± 2
NC1=C=NCSC1>>N=C1C=NCSC1  -152 ± 2  139 ± 2